Isomers, calculated energies in kcal/mol (gas phase, electronic energies; best shapes found; from a machine-learned potential, ±0.6 kcal/mol)

isomer,energy
C=C(C)N1C=CCC1N,0.0
CC(C)=N/C=C\CC=N,8.0
C=C(C)N/C=C\CC=N,8.2
CC1(C)[C@H]2C=C[C@H](N)N21,9.4

isomer,energy
ClC1CCOCC1,0.0
ClC1CCCOC1,0.1
ClCC1CCOC1,5.5
C=C(CCl)CCO,15.0
C=CC(CO)CCl,15.0
OC[C@H]1CC[C@H]1Cl,15.4
OCC[C@H]1C[C@@H]1Cl,21.8
C=CCCOCCl,22.6

isomer,energy
FC(F)=C1NC(F)O1,0.0
[O-]C(/[NH+]=C/F)=C(F)F,9.9
[O-]C(/[NH+]=C\F)=C(F)F,18.5

isomer,energy
C/C(O)=C1/CCC(F)N1C,0.0
C[C@H]1[C]N(C)[C@H](F)[C@@H]1CO,32.1
CC#CN(C)C(F)CCO,36.2
C[C@H]1[C]N(C)[C@H](F)CCO1,47.8

isomer,energy
C[C@H]1N(C)[SiH2]S[C@@]1(C)S,0.0
CC1N(C)[SiH2]CC1(S)S,17.2
C[SiH2]N(C)C(C)C(=S)S,21.5
CCN(C)[SiH2]CC(=S)S,23.0
C=CC(S)(S)C[SiH2]NC,33.0

isomer,energy
CC1CN=C/C1=C\C=N\N,0.0
C[C@H]1C=N[C@@H]2C1=CCN2N,9.3
C[C@H]1C=NC=C1[C@H]1CN1N,25.5
C=C[C@]12[C@@H](C)C=N[C@H]1N2N,27.0